Calculated reactions (gas phase, electronic energies; relative to separate molecules; from a machine-learned potential)

C[C@]1(O)C(=O)C[C@@]1(F)CN
* C/C(O)=C(/O)C/C(F)=C/N, barrier 49 ± 1 kcal/mol
* C[C@]12O[C@@]1(O)C[C@@]2(F)CN, barrier 52 ± 1 kcal/mol
* C[C@]1(O)C[C@@]1(F)CN.[C-]#[O+], barrier 75 ± 2 kcal/mol  (loss of carbon monoxide)
* C[C@]1(O)C(O)=C[C@@]1(F)CN, barrier 83 ± 1 kcal/mol

* * *

OC#CPO.SC1(Cl)CO1
* O=C=CPO.SC1(Cl)CO1, barrier 27 ± 1 kcal/mol  (hydrogen shift, carried by another molecule)

* * *

CC(C)(C)C(C#[O+])C(=O)O
* CC(=O)C(C(=O)O)[C+](C)C, barrier 51 ± 1 kcal/mol  ([1,3] shift of a group)
* C[C+](C)CC(C=O)C(=O)O, barrier 54 ± 1 kcal/mol